[R]c1cc(B(O)O)[nH]n1 ([1,5] hydrogen shift): calculated barriers for 5 substituents R (gas phase, no zero-point energy; closed-shell steps only; lowest routes found; machine-learned potential, ±0.6 kcal/mol)

R = hydroxy: OB(O)c1cc(O)n[nH]1 → OB(O)C1C=C(O)N=N1

R,barrier / kcal/mol,reaction energy / kcal/mol
methyl,57.3,+27.8
bromo,57.9,+29.2
H,58.1,+29.0
hydroxy,60.9,+31.2
cyano,61.6,+30.5